Computed reactions and their energies (gas phase, electronic energies; reactants and products apart; closed-shell steps only)

From CNC(=C=O)C1(C)CC1
1. CNC1=C(C)CCC1=O; energy change -44.4 ± 0.6 kcal/mol

* * *

From C=C(O)C=C=N.C[C@H]1N2N[C@@]12Br
1. Br.CC1N=C1NCC(=O)C=C=N; energy change -53.1 ± 0.8 kcal/mol
2. C[C@H]1N2CC(O)=CC(=N)N[C@@]12Br; energy change -86.6 ± 0.8 kcal/mol
3. N=C/C=C(/O)CC[C@H]1N2N[C@@]12Br; energy change -25.2 ± 0.8 kcal/mol
4. C/C(O)=C\C(=N)C[C@H]1N2N[C@@]12Br; energy change -29.9 ± 0.8 kcal/mol

* * *

From C[C@H]1CC(=N)C[C@@H]1F
1. CC1=CCC(=N)C1.F; energy change 11.0 ± 0.6 kcal/mol
2. C=CC(F)CC(=C)N; energy change 20.6 ± 0.6 kcal/mol
3. C[C@H]1C=C(N)C[C@@H]1F; energy change 1.5 ± 0.6 kcal/mol
4. C[C@H]1CC(N)=C[C@@H]1F; energy change -0.5 ± 0.6 kcal/mol
5. C[C@@H](CC#N)[C@H](C)F; energy change -3.1 ± 0.6 kcal/mol
6. CC(C)C(F)CC#N; energy change -1.4 ± 0.6 kcal/mol

* * *

From C=NCC(C)OCC
1. C=COCC.C=NC; energy change 22.8 ± 0.6 kcal/mol
2. C=CCN=C.CCO; energy change 19.9 ± 0.6 kcal/mol
3. C=NCC(C)=O.CC; energy change 0.4 ± 0.6 kcal/mol
4. C=NC(C)COCC; energy change -0.1 ± 0.6 kcal/mol

* * *

From CC1=C(NO)CC1
1. C=C(C)C(=C)NO; energy change -8.3 ± 0.5 kcal/mol
2. CC1CC/C1=N\O; energy change -14.1 ± 0.5 kcal/mol

* * *

From C=C=CC(=N)Cl.CSC(N)Cl
1. C=C(/C=C(/[NH-])Cl)[NH2+]C(Cl)SC; energy change 12.5 ± 0.8 kcal/mol

* * *

From Br[C@H]1ON2C[C@@H]12.C/C(O)=C(/N)F
1. C[C@@](O)(O[C@H](Br)[C@@H]1CN1)C(=N)F; energy change -68.7 ± 0.8 kcal/mol

* * *

From O[C@H]1C=C[C@]1(F)S
1. O/C=C/C=C(\F)S; energy change -9.7 ± 0.5 kcal/mol
2. F.OC1C=CC1=S; energy change 7.4 ± 0.5 kcal/mol
3. OC/C=C\C(F)=S; energy change -12.9 ± 0.5 kcal/mol
4. O[C@H]1C[C@@H]2S[C@]12F; energy change -0.3 ± 0.5 kcal/mol
5. C=CC(F)(S)C=O; energy change -11.2 ± 0.5 kcal/mol
6. F[C@]1(S)C[C@@H]2O[C@@H]21; energy change 12.5 ± 0.5 kcal/mol

* * *

From C[C@H]1BSC[C@@H]1N
1. CC1=CCSB1.N; energy change 6.5 ± 0.5 kcal/mol
2. CC1BSC=C1.N; energy change 13.4 ± 0.5 kcal/mol
3. CCB1SCC1N; energy change 10.8 ± 0.5 kcal/mol
4. C[C@@H](B=S)[C@H](C)N; energy change -3.0 ± 0.5 kcal/mol
5. CC(=[NH2+])C(C)B[S-]; energy change 14.9 ± 0.5 kcal/mol
6. CCBSCC=N; energy change 16.9 ± 0.5 kcal/mol

* * *

From CC[C@H](C)[C@@]1(N)[C@H](C)N1C
1. CC[C@H](C)[C@H](N)/C(C)=N/C; energy change -14.7 ± 0.7 kcal/mol
2. C=C[C@@](N)(NC)[C@@H](C)CC; energy change -5.3 ± 0.7 kcal/mol

* * *

From CC1=NCC1F
1. C=N/C(C)=C/F; energy change 0.4 ± 0.4 kcal/mol
2. C=C1NCC1F; energy change 5.7 ± 0.4 kcal/mol
3. CC1=NC1CF; energy change 11.5 ± 0.4 kcal/mol
4. C=CF.CC#N; energy change -3.0 ± 0.4 kcal/mol
5. CC1=NC=C1.F; energy change 45.1 ± 0.4 kcal/mol

* * *

From CN(O)CS.FC(Br)C1=CC1
1. CN(CS)O[C@H]1C[C@@H]1[C@@H](F)Br; energy change -42.8 ± 0.8 kcal/mol
2. CN(CS)OC1(C(F)Br)CC1; energy change -43.5 ± 0.8 kcal/mol